Computed reactions and their energies (gas phase, no zero-point energy; reactants and products apart; ±0.6 kcal/mol)

reactant: C[P:1](C)C=C=O.N=[N+]=[N-:2]
product: C[P:1](C)(C=C=O)=[N:2]N=N
bonds: formed P1–N2
reaction energy: -6 kcal/mol

reactant: CP(C)[CH:1]=[C:2]=O.[N+](=[NH:3])=[N-:4]
product: CP(C)[CH2:1][C:2](=O)[N:4]=[N+]=[N-:3]
bonds: broken N3–H5; formed C1–H5, C2–N4
reaction energy: -30 kcal/mol

reactant: CP(C)[CH:1]=[C:2]=O.[N+](=[NH:3])=[N-:4]
product: CP(C)[CH:1]1[C:2](=O)[NH:3]N=[N:4]1
bonds: formed C1–N4, C2–N3
reaction energy: -36 kcal/mol

reactant: CP(C)[CH:1]=[C:2]=O.[N+](=[NH:3])=[N-:4]
product: CP(C)[CH:1]1[C:2](=O)[N:4]=N[NH:3]1
bonds: formed C1–N3, C2–N4
reaction energy: -28 kcal/mol

reactant: CP(C)[CH:1]=[C:2]=O.[N-]=[N+:4]=[NH:3]
product: CP(C)[CH:1]1[C:2](=O)[NH:3]1.N#[N:4]
bonds: broken N3–N4; formed C1–N3, C2–N3
reaction energy: -47 kcal/mol

reactant: CP(C)[CH:1]=[C:2]=O.[N+](=[NH:3])=[N-:4]
product: CP(C)[CH:1]([CH:2]=O)[N:4]=[N+]=[N-:3]
bonds: broken N3–H5; formed C1–N4, C2–H5
reaction energy: -10 kcal/mol